Isomers by computed energy, kcal/mol (gas phase, no zero-point energy; best shapes found; from a machine-learned potential, ±0.7 kcal/mol)

CC(=O)C1=C(C(=O)S)SC1  0
CCC(=C=O)C(=S)OC=S  11
C=C(C(C)=O)C(=S)OC=S  16
CC(=O)C1=C(OC=S)SC1  18
CC1=C(C(=S)OC=S)CO1  30
C=C1OSCOC2=C1CS2  35